Lowest calculated barriers found (electronic energies, gas phase; reactants and products apart; closed-shell steps only)

reaction, reaction energy, barrier (kcal/mol)
N=C1CO1 -> C=O.[C-]#[NH+] | +8.4 ± 0.3 | 33.0 ± 0.3
N=C1CO1 -> O=C1CN1 | -4.6 ± 0.3 | 33.7 ± 2.0
CC1=C(Cl)CC[C@H]2C[C@@]12C -> C=CC/C(C)=C(/C)C(=C)Cl | +18.6 ± 0.7 | 51.7 ± 0.7
CC1=C(Cl)CC[C@H]2C[C@@]12C -> CC1=C(C)C(C)CC=C1Cl | -7.6 ± 0.7 | 53.7 ± 0.7
CC1=C(Cl)CC[C@H]2C[C@@]12C -> C=C1CCC(Cl)=C(C)C1C | -6.3 ± 0.7 | 62.0 ± 2.1
CC1=C(Cl)CC[C@H]2C[C@@]12C -> C=C1CCCCC(Cl)=C1C | -2.1 ± 0.7 | 78.1 ± 2.1
CC1=C(Cl)CC[C@H]2C[C@@]12C -> CC1=C(Cl)CC=CC1(C)C | -7.7 ± 0.7 | 79.1 ± 2.1
CC1=C(Cl)CC[C@H]2C[C@@]12C -> CC1=C=CC[C@H]2C[C@@]12C.Cl | +57.9 ± 0.7 | 80.1 ± 0.7
CC1=C(Cl)CC[C@H]2C[C@@]12C -> C=C1C(C)=C(Cl)CCC1C | -10.0 ± 0.7 | 96.9 ± 0.7
C1=C[C@@H]2C[C@H]12.CC/C=C/ON -> C/C=C/[C@H](ON)[C@@H]1C[C@H]2C[C@H]21 | -39.7 ± 0.8 | 27.0 ± 0.8
C1=C[C@@H]2C[C@H]12.CC/C=C/ON -> CCC[C@H](ON)[C@H]1C=C2C[C@@H]21 | +16.5 ± 0.8 | 60.6 ± 0.8
C1=C[C@@H]2C[C@H]12.CC/C=C/ON -> CCC[C@H](ON)[C@@H]1C=C2C[C@H]21 | +19.5 ± 0.8 | 64.6 ± 0.8
C1=C[C@@H]2C[C@H]12.CC/C=C/ON -> CC[C@H](CON)[C@@H]1C=C2C[C@H]21 | +20.1 ± 0.8 | 66.9 ± 0.8
C[BH-](C#N)[OH+][C-]1CC=[S+]C1 -> C[BH-](C#N)/[O+]=C1/CCSC1 | -77.9 ± 2.1 | 11.0 ± 2.1
C[BH-](C#N)[OH+][C-]1CC=[S+]C1 -> C[BH-](C#N)[OH+]C1=CSCC1 | -60.9 ± 2.1 | 30.6 ± 2.1
FC1ONCCS1 -> C1CSN1.O=CF | -3.6 ± 0.5 | 52.5 ± 2.2
FC1ONCCS1 -> [O-][NH+]1CCSC1F | +19.7 ± 0.5 | 62.6 ± 2.1
FC1ONCCS1 -> N=CCSC(O)F | -28.8 ± 0.5 | 63.8 ± 0.6
FC1ONCCS1 -> N[C@H]1CS[C@@H](F)O1 | -42.6 ± 0.5 | 72.3 ± 0.5
FC1ONCCS1 -> C=CNOC(F)S | +15.4 ± 0.5 | 83.5 ± 2.1
FC1ONCCS1 -> FCCNOC=S | +9.8 ± 0.5 | 84.0 ± 0.5
FC1ONCCS1 -> C[C@H]1NO[C@H](F)S1 | -6.0 ± 0.5 | 95.8 ± 0.5
C=CC(=C)CN -> NCC1=CCC1 | +9.2 ± 0.4 | 45.6 ± 0.5
C=CC(=C)CN -> C/C=C1/CC1N | +18.2 ± 0.4 | 71.8 ± 2.1
C=CC(=C)CN -> C=C1CNC1C | +11.2 ± 0.4 | 79.4 ± 0.4
C=CC(=C)CN -> C=C1CCNC1 | -7.1 ± 0.4 | 100.3 ± 0.4
C#CC(C=C)OC(=O)CCc1ccccc1 -> C=CC=C=COC(=O)CCc1ccccc1 | -4.1 ± 0.6 | 43.1 ± 0.7
C=C(/C=C\NC(C)=O)c1cccs1 -> C/C([O-])=N/C=C\C(C)=C1/C=CC=[S+]1 | +7.9 ± 0.9 | 32.4 ± 0.9
C=C(/C=C\NC(C)=O)c1cccs1 -> C=C1C=CN(C(C)=O)C12CC=CS2 | +11.3 ± 0.9 | 61.6 ± 0.9
C=C(/C=C\NC(C)=O)c1cccs1 -> C.C=C(/C=C\N=C=O)c1cccs1 | +19.3 ± 0.9 | 87.9 ± 0.9
S=C1OPCC1CBr -> [S-][C@H]1[O+]=PC[C@@H]1CBr | +41.6 ± 2.1 | 53.4 ± 2.1
S=C1OPCC1CBr -> [S-][C@H]1[O+]=PC[C@H]1CBr | +42.9 ± 2.1 | 53.5 ± 2.1
S=C1OPCC1CBr -> Br.C=C1CPOC1=S | +19.2 ± 0.6 | 58.2 ± 0.6
S=C1OPCC1CBr -> [SH+]=C1O[P-]CC1CBr | +39.9 ± 2.1 | 62.2 ± 2.1
S=C1OPCC1CBr -> SC1=C(CBr)CPO1 | +8.3 ± 0.6 | 64.4 ± 0.6
S=C1OPCC1CBr -> C=POC(=S)CCBr | +15.5 ± 0.6 | 75.6 ± 2.1
S=C1OPCC1CBr -> S=C1OPCCC1Br | +7.6 ± 0.6 | 83.5 ± 0.6
C=CC(=C)C(C)C -> CC(C)C1=CCC1 | +8.2 ± 0.3 | 45.1 ± 0.4
C=CC(=C)C(C)C -> C=C=CC.C=CC | +38.2 ± 0.3 | 71.2 ± 0.3
C=CC(=C)C(C)C -> C=C1CCCC1C | -13.6 ± 0.3 | 106.1 ± 0.3
C=C(N)/C=C\C=O -> NC1=CCC(=O)C1 | -20.9 ± 0.5 | 40.0 ± 0.5
CC1CCN(C)C=C1O -> CC1CCN(C)CC1=O | -9.4 ± 0.6 | 61.5 ± 0.6
CC1CCN(C)C=C1O -> C/C=C(O)\C=N\C.C=C | +31.5 ± 0.6 | 63.7 ± 0.7
CC1CCN(C)C=C1O -> CC1C[CH-][NH+](C)C=C1O | +62.4 ± 0.6 | 81.5 ± 0.7
CC1CCN(C)C=C1O -> CCCCN(C)C=C=O | +23.0 ± 0.6 | 93.4 ± 0.6